Calculated reactions, lowest barriers found (gas phase, electronic energies; products apart; closed-shell steps only; machine-learned potential, ±3 kJ/mol)

Reactant: CC/C(=N\C)C(C)(C)F
Product: C=C(C)/C(CC)=N/C.F
Barrier: 251 kJ/mol
Reaction energy: 61 kJ/mol

Reactant: CC/C(=N\C)C(C)(C)F
Product: C.C=NC(=C)C(C)(C)F
Barrier: 341 kJ/mol
Reaction energy: 86 kJ/mol

Reactant: CC/C(=N\C)C(C)(C)F
Product: C/C=C(/NC)C(C)(C)F
Barrier: 384 kJ/mol
Reaction energy: 21 kJ/mol